Calculated reactions (gas phase, electronic energies; relative to separate molecules; closed-shell steps only)

Reactant: C=CC/C(O)=C/CO
Product: O=C1CCCC1CO
Barrier: 269 ± 9 kJ/mol

Reactant: C=CC/C(O)=C/CO
Product: OC[C@H]1C[C@@H]2C[C@]12O
Barrier: 272 ± 8 kJ/mol

Reactant: C=CC/C(O)=C/CO
Product: C#C.C=C(O)CCO
Barrier: 293 ± 1 kJ/mol

Reactant: C=CC/C(O)=C/CO
Product: OC[C@H]1CC=C[C@H]1O
Barrier: 311 ± 1 kJ/mol

Reactant: C=CC/C(O)=C/CO
Product: C=C/C=C(/O)C=C.O
Barrier: 324 ± 1 kJ/mol

Reactant: CC(=C=CN)CC(=O)O
Product: C=C(C)/C=C\N.O=C=O
Barrier: 113 ± 3 kJ/mol

Reactant: CC(=C=CN)CC(=O)O
Product: C/C(=C\C=N)CC(=O)O
Barrier: 214 ± 3 kJ/mol

Reactant: CC(=C=CN)CC(=O)O
Product: CC1CC(=O)O/C1=C/N
Barrier: 302 ± 3 kJ/mol

Reactant: CC(=C=CN)CC(=O)O
Product: CC1=CC(O)O/C1=C/N
Barrier: 346 ± 3 kJ/mol

Reactant: CC(=C=CN)CC(=O)O
Product: C.N=CC#CCC(=O)O
Barrier: 358 ± 3 kJ/mol

Reactant: CC(Cl)=C(N)N.N#CC1(N)NN1
Product: C=C(Cl)C(N)(N)C(=N)C1(N)NN1
Barrier: 169 ± 4 kJ/mol

Reactant: OCO[C@H]1S[C@@H]1F
Product: OCOC(F)C=S
Barrier: 190 ± 2 kJ/mol

Reactant: OCO[C@H]1S[C@@H]1F
Product: C=O.O[C@H]1S[C@@H]1F
Barrier: 221 ± 2 kJ/mol

Reactant: OCO[C@H]1S[C@@H]1F
Product: O=CC(F)SCO
Barrier: 222 ± 2 kJ/mol

Reactant: OCO[C@H]1S[C@@H]1F
Product: OCO/C(S)=C/F
Barrier: 264 ± 9 kJ/mol

Reactant: OCO[C@H]1S[C@@H]1F
Product: FC1=CS1.OCO
Barrier: 349 ± 2 kJ/mol

Reactant: CC(OCP)C(=N)N
Product: C=P.CC(O)C(=N)N
Barrier: 228 ± 2 kJ/mol

Reactant: CC(OCP)C(=N)N
Product: CC=C(N)N.O=CP
Barrier: 230 ± 3 kJ/mol

Reactant: CC(OCP)C(=N)N
Product: CC1OCP[NH2+][C-]1N
Barrier: 244 ± 2 kJ/mol

Reactant: CC(OCP)C(=N)N
Product: CC(OCP)=C(N)N
Barrier: 271 ± 2 kJ/mol

Reactant: CC(OCP)C(=N)N
Product: CC(C#N)OCP.N
Barrier: 281 ± 2 kJ/mol

Reactant: CC(OCP)C(=N)N
Product: C[C@H]1OCPN[C@@H]1N
Barrier: 318 ± 2 kJ/mol

Reactant: CC(OCP)C(=N)N
Product: CCOCP.N=C=N
Barrier: 411 ± 2 kJ/mol

Reactant: CC/C(CF)=N/CO
Product: C=O.CCC(=N)CF
Barrier: 184 ± 2 kJ/mol

Reactant: CC/C(CF)=N/CO
Product: C/C=C(\CF)NCO
Barrier: 280 ± 2 kJ/mol

Reactant: CC/C(CF)=N/CO
Product: C=C(CC)/N=C/O.F
Barrier: 303 ± 2 kJ/mol

Reactant: C=CC(=O)CS(C)=O.[CH2-][S+](C)C
Product: C=C/C([O-])=C\S(C)=O.C[S+](C)C
Barrier: 40 ± 4 kJ/mol

Reactant: CC#CCC(=O)C=[N+]=[N-]
Product: CC#CCc1cnno1
Barrier: 44 ± 3 kJ/mol

Reactant: CC#CCC(=O)C=[N+]=[N-]
Product: CC#CC1NN=CC1=O
Barrier: 231 ± 3 kJ/mol

Reactant: CC#CCC(=O)C=[N+]=[N-]
Product: Cc1ccc(C=[N+]=[N-])o1
Barrier: 272 ± 3 kJ/mol

Reactant: CC#CCC(=O)C=[N+]=[N-]
Product: CC#CC/N=N\C=C=O
Barrier: 304 ± 3 kJ/mol